Computed reactions and barriers (gas phase, electronic energies; reactants and products apart; from a machine-learned potential, ±0.8 kcal/mol)

C[C:2](=O)[S:3]C=O.C[C@]1([NH2:1])O[C@@H]1N>>C[C@]1([NH:1][C:2](C)=O)O[C@@H]1N.O=C[SH:3]
broken N1–H4, C2–S3; formed N1–C2, H4–S3
barrier 26.4 kcal/mol, ΔE -6.6 kcal/mol

C[C:2](=O)[S:3]C=O.C[C@]1(N)O[C@@H]1[NH2:1]>>C[C@]1(N)O[C@@H]1[NH:1][C:2](C)=O.O=C[SH:3]
broken N1–H4, C2–S3; formed N1–C2, H4–S3
barrier 28.0 kcal/mol, ΔE -7.8 kcal/mol